Loss of fluoromethane: 7 computed examples (electronic energies, gas phase; closed-shell steps only; ±0.7 kcal/mol)

barrier in kcal/mol
COC(F)/C(O)=C(/CO)OP | CF.O=C/C(O)=C(/CO)OP | 79.9
CC(C)N(C)F | C/C=N\C.CF | 86.6
CCC(N)(CF)OCSN | CCC(=N)OCSN.CF | 87.5
FCC1C=CNC=C1 | CF.c1ccncc1 | 81.0
CC(C)N(C)F | C/C=N/C.CF | 84.4
CCCO[C@](S)(CF)[C@H](C)P | CCCO/C(S)=C(\C)P.CF | 106.1
CCC(CF)(CC(C)C)OC | C/C=C(\CC(C)C)OC.CF | 109.2